Isomers by computed energy, kJ/mol (gas phase, electronic energies; best shapes found; from a machine-learned potential, ±3 kJ/mol)

isomer,energy
COC1=CC(N)=C(C)C1C,0
COC1(C)C=C(C)C(N)=C1,17
COC1C=C(N)C(C)=C1C,19
CO[C@@H]1C=C(N)[C@@]2(C)C[C@@H]12,53
CO[C@@]12C=C(N)[C@@H](C)[C@@H]1C2,61
CO[C@@]12CC(=N)[C@]1(C)[C@@H]2C,131
CO[C@@]12CC(=N)[C@]1(C)[C@H]2C,132

isomer,energy
CCCC1(O)CNCO1,0
CCCC(=O)CNCO,18
CCC/C(O)=C\NCO,71